Easiest reactions found, calculated (electronic energies, gas phase; products apart; closed-shell steps only)

product, barrier, reaction energy (kcal/mol)

NCC(/C=C/S)=N\S
S[N-]C1=CC(S)[NH2+]C1	41.5 ± 0.6	32.4 ± 0.6  (ring closure (ring of 5))
NC/C(=C/C=S)NS	58.8 ± 0.6	-4.9 ± 0.6  ([1,5] hydrogen shift)
NC/C(CC=S)=N\S	59.3 ± 0.6	3.5 ± 0.6  ([1,3] hydrogen shift)
C=N.SCC=C=NS	68.6 ± 0.6	37.9 ± 0.6
NCC(=C=CS)NS	69.7 ± 0.6	24.0 ± 0.6  ([1,3] hydrogen shift)
CC(=O)C12CN1ON=CO2
C=NC1(C(C)=O)OC=NO1	31.8 ± 0.8	-50.4 ± 0.7
CC(=O)C1=NC1.O=CN=O	38.5 ± 0.7	13.0 ± 2.1  (retro-[4+2] cycloaddition)
CC(=O)C1(OCN=O)C=N1	40.2 ± 0.7	-1.3 ± 0.7
CC(=C=O)C(O)F
C/C(=C\O)C(=O)F	33.3 ± 0.5	-19.9 ± 0.5  ([1,3] shift of a group)
CC(=C=O)C=O.F	34.2 ± 0.5	2.2 ± 0.5  (loss of hydrogen fluoride)
C/C(=C\F)C(=O)O	45.9 ± 0.5	-20.0 ± 0.5  ([1,3] shift of a group)
CC#CO.O=CF	48.0 ± 0.5	37.0 ± 0.5
CC=C=O.O=CF	55.0 ± 0.5	8.0 ± 0.5
O=C1O[C@H](F)CN[C@@H]1F
F.O=C1C=NCC(F)O1	47.8 ± 0.6	8.0 ± 0.6  (loss of hydrogen fluoride)
CN[C@H]1C[C@@H](C)CCO1
C/N=C\CC(C)CCO	66.4 ± 0.6	17.1 ± 0.6
CC1C=COCC1.CN	73.4 ± 0.6	22.5 ± 0.6  (loss of methylamine)
C=C[C@H](C)C[C@@H](O)NC	89.3 ± 0.6	15.2 ± 0.6
CC(=S)O/C(C)=C\S
C[C@@]1(C=S)O[C@]1(C)S	35.5 ± 0.6	16.4 ± 0.6
CC1=CSSC(C)O1	49.5 ± 2.1	-11.7 ± 0.6
CC(=S)S/C=C(/C)O	52.3 ± 0.6	-7.3 ± 0.6
CC(=O)C=S.CC=S	55.8 ± 2.1	20.0 ± 0.6
C=C=S.CC(=O)CS	58.3 ± 0.6	20.5 ± 0.6